Computed reactions and their energies (electronic energies, gas phase; reactants and products apart; closed-shell steps only)

reactant: CCC(NN)[SiH2]N(N)CC
product: CCN[Si@H](N)[C@H](CC)NN
reaction energy: -238 ± 3 kJ/mol

reactant: CCC(NN)[SiH2]N(N)CC
product: C/C=N\[SiH2]C(CC)NN.N
reaction energy: -50 ± 3 kJ/mol

reactant: CCC(NN)[SiH2]N(N)CC
product: C/C=N/[SiH2]C(CC)NN.N
reaction energy: -60 ± 3 kJ/mol

* * *

reactant: Br/N=C\C1C=CC1
product: C=C/C=C/C=N\Br
reaction energy: -65 ± 2 kJ/mol

reactant: Br/N=C\C1C=CC1
product: C=C/C=C\C=N/Br
reaction energy: -57 ± 2 kJ/mol

* * *

reactant: C/C=N/NCF.CCC(O)=S
product: CCC(=O)SC(C)NNCF
reaction energy: -79 ± 3 kJ/mol

reactant: C/C=N/NCF.CCC(O)=S
product: C/C=N/N(CF)C(O)(S)CC
reaction energy: -18 ± 3 kJ/mol

reactant: C/C=N/NCF.CCC(O)=S
product: CC[C@](O)(S)[C@@H](C)/N=N\CF
reaction energy: 39 ± 3 kJ/mol

* * *

reactant: CC1(C=N)C=C(F)CO1
product: C[C@]12OC=C(F)[C@H]1[C@H]2N
reaction energy: 54 ± 3 kJ/mol

reactant: CC1(C=N)C=C(F)CO1
product: C=N.Cc1cc(F)co1
reaction energy: 45 ± 3 kJ/mol

reactant: CC1(C=N)C=C(F)CO1
product: C/C(C=N)=C/C(F)C=O
reaction energy: 1 ± 3 kJ/mol

reactant: CC1(C=N)C=C(F)CO1
product: C=C(C=N)/C=C(/F)CO
reaction energy: 28 ± 3 kJ/mol

reactant: CC1(C=N)C=C(F)CO1
product: CC(=C=N)/C=C(/F)CO
reaction energy: 59 ± 3 kJ/mol

reactant: CC1(C=N)C=C(F)CO1
product: C[C@]1(C=N)O[C@H]2[C@@H](F)[C@H]21
reaction energy: 131 ± 3 kJ/mol

reactant: CC1(C=N)C=C(F)CO1
product: C[C@]12C=N[C@](F)(CO1)C2
reaction energy: -49 ± 3 kJ/mol

reactant: CC1(C=N)C=C(F)CO1
product: C#N.CC1C=C(F)CO1
reaction energy: 45 ± 3 kJ/mol

* * *

reactant: C[C@H]1CC=NN[C@@H]1N
product: CC(C=N)CCN=N
reaction energy: 93 ± 2 kJ/mol

reactant: C[C@H]1CC=NN[C@@H]1N
product: C[C@H]1CC=N[N-][C@@H]1[NH3+]
reaction energy: 219 ± 2 kJ/mol

reactant: C[C@H]1CC=NN[C@@H]1N
product: CC(C=N)C/C=N\N
reaction energy: 69 ± 2 kJ/mol

reactant: C[C@H]1CC=NN[C@@H]1N
product: C[C@H]1C[C@H]2NN[C@@H]1N2
reaction energy: 29 ± 2 kJ/mol

reactant: C[C@H]1CC=NN[C@@H]1N
product: C[C@H]1C[C]NN[C@@H]1N
reaction energy: 170 ± 2 kJ/mol

reactant: C[C@H]1CC=NN[C@@H]1N
product: C[C@H]1C[C@@H]2NN[C@]12N
reaction energy: 155 ± 2 kJ/mol

* * *

reactant: CN1C=C1S
product: C/N=C/[C]S
reaction energy: -39 ± 1 kJ/mol

reactant: CN1C=C1S
product: CN=C=CS
reaction energy: -198 ± 2 kJ/mol

reactant: CN1C=C1S
product: CNC1=CS1
reaction energy: -101 ± 1 kJ/mol

reactant: CN1C=C1S
product: C.S=C1C=N1
reaction energy: -85 ± 2 kJ/mol

* * *

reactant: C=C/C(O)=C(/C)CC
product: CCC1(C)CC=C1O
reaction energy: 28 ± 1 kJ/mol

reactant: C=C/C(O)=C(/C)CC
product: C=CC(=O)C(C)CC
reaction energy: -37 ± 1 kJ/mol

reactant: C=C/C(O)=C(/C)CC
product: C/C=C(/C)C1(O)CC1
reaction energy: 49 ± 1 kJ/mol

reactant: C=C/C(O)=C(/C)CC
product: C=C(CC)/C(O)=C\C
reaction energy: 10 ± 1 kJ/mol

* * *

reactant: CC1=C=CC(C)CO1
product: C=O.CC#C/C=C\C
reaction energy: 18 ± 1 kJ/mol

reactant: CC1=C=CC(C)CO1
product: C#CC(C)=O.C=CC
reaction energy: 13 ± 1 kJ/mol

reactant: CC1=C=CC(C)CO1
product: CC1=C2CC2(C)CO1
reaction energy: 17 ± 1 kJ/mol

* * *

reactant: N/N=C1\CCCN=N1
product: N/N=C1\CCC=[NH+][N-]1
reaction energy: 35 ± 2 kJ/mol

reactant: N/N=C1\CCCN=N1
product: NNC1=NN=CCC1
reaction energy: -35 ± 2 kJ/mol

* * *

reactant: C[C@H]1N[C@@H]2N[C@@]21Cl
product: CC1NC=[NH+][C-]1Cl
reaction energy: 0 ± 2 kJ/mol

reactant: C[C@H]1N[C@@H]2N[C@@]21Cl
product: C[C@@H](N)[C@]1(Cl)C=N1
reaction energy: -24 ± 2 kJ/mol

* * *

reactant: CCNCC(C)(O)CC
product: C=C(CC)CNCC.O
reaction energy: 74 ± 3 kJ/mol

reactant: CCNCC(C)(O)CC
product: CCN/C=C(/C)CC.O
reaction energy: 55 ± 3 kJ/mol

reactant: CCNCC(C)(O)CC
product: C.CCNCC(=O)CC
reaction energy: 40 ± 3 kJ/mol

reactant: CCNCC(C)(O)CC
product: CC.CCNCC(C)=O
reaction energy: 49 ± 3 kJ/mol

reactant: CCNCC(C)(O)CC
product: CCC(C)=O.CCNC
reaction energy: 55 ± 3 kJ/mol

reactant: CCNCC(C)(O)CC
product: CCNCC(C)(C)CO
reaction energy: 21 ± 3 kJ/mol

* * *

reactant: CCCNPS
product: CCC[NH2+]P[S-]
reaction energy: 46 ± 2 kJ/mol

reactant: CCCNPS
product: CCCN=P.S
reaction energy: 167 ± 2 kJ/mol

reactant: CCCNPS
product: CC/C=N/PS.[H][H]
reaction energy: 138 ± 2 kJ/mol